Computed reactant, transition state and product (electronic energies, gas phase; ±0.5 kcal/mol)

C=C=C(N)C(=S)C(S)(Br)C=S → C=C1C(=[NH2+])C(=S)[C@@](S)(Br)[C@@H]1[S-] (ring closure (ring of 5))

17
reactant, positions in Å
C -0.5 2.1 1.1
C -0.9 1.0 0.6
C -1.2 -0.2 0.1
N -2.5 -0.6 0.0
C -0.2 -1.0 -0.6
S -0.6 -2.4 -1.3
C 1.2 -0.5 -0.7
S 2.5 -1.7 -1.2
Br 1.2 1.0 -2.0
C 1.8 0.0 0.6
S 1.8 -0.9 2.0
H -0.5 3.0 0.5
H -0.2 2.2 2.2
H -3.1 -0.3 0.8
H -2.6 -1.6 -0.1
H 2.0 -1.9 -2.5
H 2.3 1.0 0.6

17
transition state, 10.7 kcal/mol above the reactant
C -0.5 2.1 1.1
C -0.5 0.8 0.7
C -1.1 -0.2 0.0
N -2.4 -0.6 0.3
C -0.2 -1.0 -0.8
S -0.8 -2.3 -1.7
C 1.2 -0.5 -0.7
S 2.5 -1.7 -1.0
Br 1.3 0.9 -2.1
C 1.5 0.2 0.6
S 1.8 -0.7 2.0
H -1.2 2.8 0.7
H 0.2 2.4 1.9
H -2.9 -0.2 1.0
H -2.6 -1.6 0.0
H 2.0 -2.1 -2.2
H 1.9 1.1 0.5

17
product, -22.3 kcal/mol relative to the reactant
C -0.6 1.8 1.5
C -0.2 0.7 0.7
C -1.0 -0.2 -0.1
N -2.3 -0.3 0.0
C -0.2 -0.9 -0.9
S -0.7 -2.1 -1.9
C 1.3 -0.4 -0.8
S 2.5 -1.7 -0.9
Br 1.5 0.9 -2.3
C 1.3 0.4 0.5
S 1.8 -0.9 1.8
H -1.6 2.0 1.6
H 0.1 2.4 2.0
H -2.8 0.1 0.8
H -2.7 -1.0 -0.5
H 1.8 -2.5 -1.6
H 2.0 1.2 0.5

Bond lengths, start to saddle to product (Å; atoms in order): C2–C10 2.82, 2.07, 1.50


C[C+](C)CO → CC(C)C=[OH+] ([1,2] hydrogen shift)

14
reactant, positions in Å
C -0.1 1.6 -0.4
C 0.2 0.3 0.0
C 1.2 -0.1 0.9
C -0.7 -0.8 -0.5
O -0.4 -2.0 0.0
H -0.9 1.8 -1.1
H 0.8 2.0 -0.9
H -0.2 2.3 0.5
H 1.8 -0.9 0.5
H 0.8 -0.6 1.8
H 1.8 0.8 1.3
H -1.7 -0.5 -0.2
H -0.7 -0.7 -1.6
H -0.9 -2.7 -0.4

14
transition state, 3.4 kcal/mol above the reactant
C 0.1 1.5 -0.6
C 0.2 0.2 -0.0
C 1.1 -0.1 1.1
C -0.7 -0.8 -0.5
O -0.4 -2.1 -0.1
H -0.7 1.6 -1.4
H 1.1 1.7 -1.1
H -0.0 2.3 0.1
H 2.0 -0.4 0.6
H 0.7 -0.9 1.7
H 1.3 0.8 1.7
H -1.3 -0.2 0.3
H -1.2 -0.7 -1.5
H -1.1 -2.7 -0.4

14
product, -10.8 kcal/mol relative to the reactant
C 0.1 1.4 -0.7
C -0.3 0.2 0.3
C 0.8 -0.1 1.3
C -0.7 -0.9 -0.6
O 0.0 -1.9 -0.6
H -0.7 1.6 -1.4
H 1.0 1.1 -1.3
H 0.4 2.2 -0.1
H 1.7 -0.3 0.8
H 0.5 -0.9 2.0
H 1.0 0.8 1.9
H -1.2 0.6 0.7
H -1.5 -0.8 -1.2
H -0.3 -2.6 -1.2

Changing bonds at start, saddle and product (Å; atoms numbered as listed): C4–H12 1.10, 1.21, 2.04; C2–H12 2.05, 1.55, 1.10


CNSC(C)(C)C → C=C(C)C.C[NH2+][S-]

20
reactant, positions in Å
C -2.8 -0.7 0.1
N -1.8 -0.0 -0.7
S -0.4 -1.0 -0.9
C 0.9 0.0 -0.1
C 0.5 0.2 1.4
C 1.0 1.4 -0.7
C 2.2 -0.8 -0.2
H -3.7 -0.0 0.1
H -3.1 -1.6 -0.4
H -2.4 -0.9 1.1
H -2.1 0.3 -1.6
H 0.4 -0.8 1.9
H -0.5 0.7 1.5
H 1.2 0.8 1.9
H 0.1 1.9 -0.7
H 1.4 1.3 -1.8
H 1.8 2.0 -0.2
H 2.5 -0.9 -1.2
H 3.0 -0.3 0.3
H 2.1 -1.8 0.3

20
transition state, 45.0 kcal/mol above the reactant
C -2.8 0.1 -0.1
N -1.6 -0.2 -0.9
S -0.7 -1.6 -0.4
C 1.1 -0.0 0.2
C 1.1 -0.3 1.7
C 0.5 1.2 -0.2
C 2.2 -0.7 -0.6
H -3.2 1.1 -0.5
H -3.5 -0.6 -0.2
H -2.4 0.3 0.9
H -1.8 -0.3 -1.9
H 1.2 -1.4 1.9
H 0.3 0.1 2.2
H 2.0 0.2 2.1
H -0.7 0.7 -0.7
H 0.9 1.6 -1.1
H 0.2 1.9 0.5
H 2.0 -0.5 -1.7
H 3.1 -0.2 -0.4
H 2.2 -1.7 -0.4

20
product, 28.4 kcal/mol relative to the reactant
C -2.7 -0.5 0.0
N -1.5 -0.9 -0.8
S -0.8 -2.5 -0.3
C 1.3 0.6 0.2
C 1.2 0.2 1.6
C 0.6 1.7 -0.3
C 2.2 -0.1 -0.7
H -3.0 0.5 -0.3
H -3.4 -1.2 -0.1
H -2.3 -0.4 1.1
H -1.8 -0.9 -1.8
H 0.8 -0.9 1.6
H 0.5 0.8 2.2
H 2.1 0.2 2.1
H -0.8 -0.2 -0.7
H 0.7 2.0 -1.3
H -0.1 2.2 0.3
H 2.3 0.3 -1.7
H 3.2 -0.1 -0.2
H 2.0 -1.2 -0.7

Changing bonds at start, saddle and product (Å; atoms numbered as listed): S3–C4 1.83, 2.46, 3.81; C6–H15 1.09, 1.46, 2.31; N2–H15 2.69, 1.23, 1.02